[1,3] hydrogen shift, calculated (electronic energies, gas phase; closed-shell steps only; ±0.6 kcal/mol)

barrier in kcal/mol
- CC1=NCC1C(C)(C)C → C=C1NCC1C(C)(C)C: 74.5
- C=C=C(NCN)OC → C=C/C(=N/CN)OC: 50.6
- C=C/C(O)=N\C(C)CC → C=CC(=O)NC(C)CC: 35.2
- CCN(SC(Cl)=C=O)C(C)S → CC[NH+](SC(Cl)=C=O)C(C)[S-]: 35.1
- O=C(CCl)CCC[SiH3] → O/C(=C/Cl)CCC[SiH3]: 65.6
- CC(=O)CNN → C/C(O)=C\NN: 70.2